Isomers by computed energy, kcal/mol (gas phase, no zero-point energy; best shapes found; from a machine-learned potential, ±0.6 kcal/mol)

C=CSC(=C)[SiH2]O  0
CC(=O)[SiH2]CC=S  22
C=CSC1(C)O[SiH2]1  29
C=C[SH+]C1(C)O[SiH-]1  79

CCC(C)(C=P)C(C)=O  0
CC[C@]1(C(C)=O)C[C@H]1P  5
CC/C(CC=P)=C(/C)O  11

N=C=NCC=C=O  0
N#CN1CC1C=O  11
O=C1N[C]N2CC12  23
C=[N+](C#N)/C=C/[O-]  34
C1=NCC=CON=1  59

N=CC=C=CC(=N)F  0
N=CCC#CC(=N)F  8
N=CC=C=C=C(N)F  17

CCC(O)(OC)C(=N)F  0
CCC(OC)/C(F)=N/O  41
CC/C(OC)=C(/F)NO  55
CCC(OC)/C(F)=[NH+]/[O-]  56

N=C1CC(=O)C=C1F  0
C=C1NC(F)=CC1=O  3
C=C1NC1(F)C=C=O  53

C[C@H]1[C@H](N)C=CC1(C)C  0
C[C@H]1[C@@H]2N[C@@H]2CC1(C)C  13
CCC(C)(C)/C=C\C=N  15
C=CC(C)(C)C(C)C=N  16

CC(C)C(=S)CCF  0
C/C=C(/CCF)SC  5
C/C=C(/[CH-]CF)[SH+]C  78

CC(C)[O+](C)CBr  0
COC[Br+]C(C)C  2
CCC[Br+]COC  6

C/N=C/C(Br)C(=O)CN  0
C=N/C=C\C(O)(Br)CN  3
C/N=C\C(Br)C(=O)CN  5
CN1C=CC(Br)(CN)O1  29